Calculated reactions (electronic energies, gas phase; closed-shell steps only; from a machine-learned potential)

reactant: COc1ccc(COS(=O)(=O)O)cc1
product: COc1ccc(C[OH+]S(=O)(=O)[O-])cc1
barrier: 153 ± 4 kJ/mol

* * *

reactant: O=S(=O)(O)OCc1cccs1
product: O=S1(O)(O)OCc2sccc21
barrier: 354 ± 4 kJ/mol

reactant: O=S(=O)(O)OCc1cccs1
product: O=C[C@H]1SC=C[C@@H]1S(=O)(=O)O
barrier: 385 ± 9 kJ/mol

reactant: O=S(=O)(O)OCc1cccs1
product: C=C=CC(=S)COS(=O)(=O)O
barrier: 462 ± 3 kJ/mol

* * *

reactant: CS(=O)(=O)COS(=O)(=O)O
product: CS(=O)(=O)CO.O=S(=O)=O
barrier: 185 ± 3 kJ/mol

reactant: CS(=O)(=O)COS(=O)(=O)O
product: CS(=O)(O)=COS(=O)(=O)O
barrier: 271 ± 3 kJ/mol

reactant: CS(=O)(=O)COS(=O)(=O)O
product: C=S(=O)(O)COS(=O)(=O)O
barrier: 285 ± 3 kJ/mol

* * *

reactant: O=[N+]([O-])c1ccc(COS(=O)(=O)O)cc1
product: O=NOc1ccc(COS(=O)(=O)O)cc1
barrier: 271 ± 4 kJ/mol

* * *

reactant: O=S(=O)(O)OCc1ccc(Cl)cc1
product: O=S1(=O)OC[C@H]2C=CC(Cl)=C[C@@H]2O1
barrier: 247 ± 4 kJ/mol

* * *

reactant: COS(=O)(=O)O
product: C[OH+]S(=O)(=O)[O-]
barrier: 158 ± 2 kJ/mol

reactant: COS(=O)(=O)O
product: O=S1(O)(O)CO1
barrier: 343 ± 2 kJ/mol